Computed activation energies (gas phase, no zero-point energy; relative to separate molecules; closed-shell steps only)

reactant: C1[BH-]2C3CC1[O+]23.O=C1O[SiH]1Br
product: O=C[Si@H](Br)OB1C[C@@H]2C[C@H]1O2
barrier: -2.0 ± 0.8 kcal/mol

reactant: C1[BH-]2C3CC1[O+]23.O=C1O[SiH]1Br
product: Br[Si@H]1O[C@H]1OB1C[C@H]2C[C@@H]1O2
barrier: 10.0 ± 0.8 kcal/mol


reactant: C=CS(=O)(=O)CCC(=O)OC
product: C=C=S1(=O)CCC(O)(OC)O1
barrier: 62.3 ± 0.8 kcal/mol

reactant: C=CS(=O)(=O)CCC(=O)OC
product: C=CS(=O)(=O)C/C=C(\O)OC
barrier: 76.6 ± 0.8 kcal/mol


reactant: CNC1=C(C)OCCC1
product: C/N=C1\CCCOC1C
barrier: 75.7 ± 0.6 kcal/mol

reactant: CNC1=C(C)OCCC1
product: CCCOC(C)=C=NC
barrier: 111.9 ± 0.6 kcal/mol


reactant: CC(N)(Cl)C#N.N#CCC(=O)O
product: CC(N)(Cl)C(=N)OC(=O)CC#N
barrier: 19.4 ± 0.8 kcal/mol

reactant: CC(N)(Cl)C#N.N#CCC(=O)O
product: CC(N)(Cl)C(=N)N=C=CC(=O)O
barrier: 37.5 ± 0.8 kcal/mol

reactant: CC(N)(Cl)C#N.N#CCC(=O)O
product: CC(N)(Cl)C(=N)O/C(O)=C\C#N
barrier: 38.1 ± 0.8 kcal/mol


reactant: CCC[C@H](N)[C@@](N)(F)N=O
product: CCCC=N.N/C(F)=N/O
barrier: 33.5 ± 0.7 kcal/mol

reactant: CCC[C@H](N)[C@@](N)(F)N=O
product: CCCC(N)/[N+]([O-])=C(/N)F
barrier: 33.8 ± 0.7 kcal/mol

reactant: CCC[C@H](N)[C@@](N)(F)N=O
product: CCC/C(N)=C(/N)N=O.F
barrier: 46.9 ± 0.7 kcal/mol

reactant: CCC[C@H](N)[C@@](N)(F)N=O
product: CCCC(N)C(=N)F.N=O
barrier: 51.8 ± 0.7 kcal/mol

reactant: CCC[C@H](N)[C@@](N)(F)N=O
product: CCCC(N)C(=N)N=O.F
barrier: 58.1 ± 0.7 kcal/mol


reactant: CCC1=NC1Br
product: Br.C/C=C1C=N/1
barrier: 45.6 ± 0.5 kcal/mol

reactant: CCC1=NC1Br
product: CCC(Br)C#N
barrier: 58.9 ± 2.0 kcal/mol

reactant: CCC1=NC1Br
product: [C-]#[N+]C(Br)CC
barrier: 72.5 ± 0.4 kcal/mol


reactant: CCC(N)(F)C(=C=O)C#CBr
product: CCC(=N)F.O=C=C=C=CBr
barrier: 48.5 ± 0.8 kcal/mol

reactant: CCC(N)(F)C(=C=O)C#CBr
product: C/C=C(\N)F.O=C=C=C=CBr
barrier: 60.3 ± 0.8 kcal/mol


reactant: NCC1=CCOC1
product: C=CC(C=O)CN
barrier: 64.6 ± 2.1 kcal/mol

reactant: NCC1=CCOC1
product: C=C(CN)CC=O
barrier: 66.7 ± 2.1 kcal/mol

reactant: NCC1=CCOC1
product: C1=CCOC1.C=N
barrier: 107.2 ± 0.5 kcal/mol